Computed barriers and reaction energies (electronic energies, gas phase; products apart; closed-shell steps only; from a machine-learned potential, ±0.4 kcal/mol)

C=[CH:3][O:2][C:1](=O)CCc1ccccc1 → C=[C:3]=[O:2].O=[CH:1]CCc1ccccc1 (loss of ketene): broken C1–O2, C3–H4; formed C1–H4; barrier 73.0 kcal/mol, ΔE 26.5 kcal/mol

C=COC([CH2:1][CH2:3]c1cccc[cH:4]1)=[O:2] → C=COC(=[CH2:1])[O:2][CH:4]1C=CC=CC1=[CH2:3] ([3,3] sigmatropic shift): broken C1–C3; formed O2–C4; barrier 78.2 kcal/mol, ΔE 66.1 kcal/mol

* * *

CC(=O)O[CH2:1][C:2](=O)[O:3]C=[CH2:4] → C(=[O:3])[CH3:4].CC(=O)O[CH:1]=[C:2]=O (loss of acetaldehyde): broken C1–H5, C2–O3; formed C4–H5; barrier 66.5 kcal/mol, ΔE 33.7 kcal/mol

C=COC(=O)C[O:1][C:2](=O)[CH3:3] → C=COC(=O)C[OH:1].O=[C:2]=[CH2:3] (loss of ketene): broken O1–C2, C3–H4; formed O1–H4; barrier 77.4 kcal/mol, ΔE 37.2 kcal/mol

C=COC(=O)COC([CH3:1])=[O:2] → C=COC(=O)COC(=[CH2:1])[OH:2] ([1,3] hydrogen shift): broken C1–H3; formed O2–H3; barrier 80.0 kcal/mol, ΔE 26.9 kcal/mol

CC(=O)OC[C:1](O[CH:3]=[CH2:4])=[O:2] → CC(=O)OC[C@@:1]12O[C@@H:3]1[CH2:4][O:2]2 (rearrangement): formed C1–C3, O2–C4; barrier 83.7 kcal/mol, ΔE 44.7 kcal/mol